Loss of hydrogen cyanide, calculated reaction energy and barrier (gas phase, no zero-point energy; products apart; closed-shell steps only; machine-learned potential)

reaction energy, barrier in kcal/mol
- CC(C)CC(Cl)C=N → C#N.CC(C)CCCl: 9.2 ± 0.6, 103.5 ± 2.1
- C=N[C@H]1C=C(C)[C@H]1C → C#N.C[C@H]1C=C[C@@H]1C: 5.7 ± 0.6, 52.6 ± 0.6
- C=N/C(=N/N)C(=C)C(C)(C)N → C#N.CC(=C=NN)C(C)(C)N: 16.4 ± 0.8, 58.3 ± 0.8
- FN1C2N=P21F → C#N.F/N=P\F: 16.0 ± 0.4, 43.9 ± 0.4
- C/C=C(\OC(C)=O)C(C)C=N → C#N.C/C=C(/CC)OC(C)=O: 8.8 ± 0.8, 99.0 ± 0.8
- CC(C)=C(OC#N)C(Cl)CN → C#N.C=C(C)C(=O)C(Cl)CN: -2.0 ± 0.8, 57.9 ± 0.8
- N=C[C@H]1CO[C@@H](O)O1 → C#N.OC1OCCO1: 9.9 ± 0.6, 90.0 ± 0.6
- C=NC1(C)CN=C1C → C#N.CC1=C(C)NC1: 11.4 ± 0.6, 49.3 ± 0.6
- N=CC(Br)(CCF)C(=O)F → C#N.O=C(F)C(Br)CCF: 5.5 ± 0.7, 90.1 ± 0.7